Reactions found by calculation (gas phase, electronic energies; products apart; closed-shell steps only)

B1CC[C:3](C([OH:1])=[S:2])([F:4])CC1 → B1CC[C:3]2(CC1)C(=[O:1])[S:2]2.[FH:4] (loss of hydrogen fluoride): broken O1–H5, C3–F4; formed S2–C3, F4–H5; ΔE +15.0 ± 0.7 kcal/mol, activation energy 21.6 ± 0.7 kcal/mol

FC1(C([OH:1])=[S:2])CCBCC1 → FC1(C(=[O:1])[SH:2])CCBCC1 ([1,3] hydrogen shift): broken O1–H3; formed S2–H3; ΔE -3.8 ± 0.7 kcal/mol, activation energy 29.4 ± 0.7 kcal/mol

FC1(C(=S)[OH:1])CC[BH:3][CH2:2]C1 → FC1(C[CH3:2])CC[BH:3][O:1]C1=S (rearrangement): broken O1–H4, C2–B3; formed O1–B3, C2–H4; ΔE -24.0 ± 0.7 kcal/mol, activation energy 37.9 ± 0.7 kcal/mol

F[C:3]1([C:2](=S)[OH:1])CCBCC1 → F[CH:3]1CCBCC1.S=[C:2]=[O:1] (fragmentation): broken O1–H4, C2–C3; formed C3–H4; ΔE -9.3 ± 0.7 kcal/mol, activation energy 82.6 ± 0.7 kcal/mol


CN=[C:1]=C1C[CH2:2][S:3][CH:4]1C → C/N=[CH:1]/C(C[CH:2]=[S:3])=[CH:4]\C (rearrangement): broken C2–H5, S3–C4; formed C1–H5; ΔE +5.5 ± 0.6 kcal/mol, activation energy 60.3 ± 2.1 kcal/mol

CN=[C:1]=C1C[CH2:2][S:3][CH:4]1C → C/N=[CH:1]/C(C[CH:2]=[S:3])=[CH:4]/C (rearrangement): broken C2–H5, S3–C4; formed C1–H5; ΔE +8.7 ± 0.6 kcal/mol, activation energy 60.7 ± 2.1 kcal/mol

CN=C=C1CC[S:1][CH:2]1[CH3:3] → CN=C=C(CC[SH:1])[CH:2]=[CH2:3] (rearrangement): broken S1–C2, C3–H4; formed S1–H4; ΔE +15.4 ± 0.6 kcal/mol, activation energy 69.0 ± 0.6 kcal/mol

CN=C=C1C(C)[S:3][CH2:2][CH2:1]1 → CN=C=C(C(C)[SH:3])[CH:1]=[CH2:2] (rearrangement): broken C1–H4, C2–S3; formed S3–H4; ΔE +14.8 ± 0.6 kcal/mol, activation energy 77.7 ± 2.1 kcal/mol

CC1S[CH2:3]C[C:2]1=C=[N:1]C → C[C@H]1S[C@H:3]2C[C@@:2]12[C][NH:1]C (rearrangement): broken C3–H4; formed N1–H4, C2–C3; ΔE +47.2 ± 0.6 kcal/mol, activation energy 77.9 ± 0.7 kcal/mol